Easiest reactions found, calculated (gas phase, no zero-point energy; products apart; closed-shell steps only)

Reactions of CS(=O)(=O)[C@@H]1C[C@H]1F

| product | reaction energy (kcal/mol) | barrier (kcal/mol) |
|---|---|---|
| CS1(=O)=CCC(F)O1 | +26 ± 1 | 63 ± 1 |
| C=S(=O)(O)C1CC1F | +47 ± 1 | 64 ± 1 |
| CS(=O)(O)=C1CC1F | +53 ± 1 | 66 ± 1 |
| CS(=O)(=O)/C=C/CF | -6 ± 1 | 71 ± 2 |
| CS(=O)(O)=C/C=C/F | +36 ± 1 | 72 ± 1 |
| CS(=O)(=O)C1C=C1.F | +35 ± 1 | 81 ± 1 |

Reactions of COC(=O)[C@@H]1C[C@H]1CC(=O)O

| product | reaction energy (kcal/mol) | barrier (kcal/mol) |
|---|---|---|
| CO/C(O)=C\C/C=C/C(=O)O | +23 ± 1 | 67 ± 1 |
| C=C(/C=C(\O)OC)CC(=O)O | +16 ± 1 | 76 ± 1 |
| COC(=O)[C@@H]1C[C@H]1C.O=C=O | -6 ± 1 | 78 ± 1 |
| COC(=O)[C@@H]1C[C@H]1C=C=O.O | +37 ± 1 | 78 ± 1 |
| COC(=O)[C@@H]1C[C@H]1C=C(O)O | +25 ± 1 | 79 ± 1 |

Reactions of CS(=O)(=O)[C@@H]1C[C@@H]1Br

| product | reaction energy (kcal/mol) | barrier (kcal/mol) |
|---|---|---|
| CS1(=O)=CC(Br)CO1 | +23 ± 1 | 58 ± 1 |
| CS1(=O)=CCC(Br)O1 | +31 ± 1 | 62 ± 2 |
| CS(=O)(O)=C1CC1Br | +49 ± 1 | 63 ± 1 |
| C=S(=O)(O)C1CC1Br | +46 ± 1 | 64 ± 1 |
| Br.CS(=O)(=O)C1C=C1 | +40 ± 1 | 81 ± 2 |

Reactions of C#C[C@@H]1C[C@@H]1c1ccc(Cl)cc1

| product | reaction energy (kcal/mol) | barrier (kcal/mol) |
|---|---|---|
| C#CCC(=C)c1ccc(Cl)cc1 | -6 ± 1 | 65 ± 2 |
| ClC1=C[C@@H]2C3=C[C@H]1C=C2[C@@H]1C[C@H]31 | +55 ± 1 | 78 ± 1 |

Reactions of C=CC[C@@H]1C[C@H]1CN

| product | reaction energy (kcal/mol) | barrier (kcal/mol) |
|---|---|---|
| C=CCCC(=C)CN | -7 ± 1 | 70 ± 2 |
| C1CNC[C@@H]2C[C@H]2C1 | 0 ± 1 | 70 ± 1 |
| C=CCC1CC1.C=N | +23 ± 1 | 104 ± 1 |

Reactions of N#Cc1ccc([C@@H]2C[C@@H]2S)cc1

| product | reaction energy (kcal/mol) | barrier (kcal/mol) |
|---|---|---|
| N#CC1=CC/C(=C\CC=S)C=C1 | +22 ± 1 | 37 ± 1 |
| N#CC1=CC/C(=C/CC=S)C=C1 | +24 ± 1 | 46 ± 1 |
| CC(C=S)c1ccc(C#N)cc1 | -8 ± 1 | 61 ± 1 |
| C=C(CS)c1ccc(C#N)cc1 | -8 ± 1 | 69 ± 2 |
| N#CC1=CC/C(=C\C=C\S)C=C1 | +17 ± 1 | 78 ± 2 |
| N#CC1=C[C@@H]2[C@H](C=C1)[C@H]2CC=S | +28 ± 1 | 78 ± 2 |
| N#CC12C=CC(=CC(S)C1)C=C2 | +56 ± 1 | 95 ± 1 |

Reactions of C#CC[C@@H]1C[C@H]1C(C)C

| product | reaction energy (kcal/mol) | barrier (kcal/mol) |
|---|---|---|
| C=C=C.CC(C)C1C=C1 | +51 ± 1 | 73 ± 1 |
| CC(C)[C@@H]1CC=C2C[C@H]21 | +9 ± 1 | 76 ± 2 |
| C#CC/C=C(/C)C(C)C | -5 ± 1 | 81 ± 2 |
| C.C#CC[C@@H]1C[C@H]1C=C | +23 ± 1 | 94 ± 2 |

Reactions of c1ccc(OC2CC2)cc1

| product | reaction energy (kcal/mol) | barrier (kcal/mol) |
|---|---|---|
| C=CCC1C=CC=CC1=O | +3 ± 1 | 60 ± 1 |
| C/C=C/Oc1ccccc1 | -9 ± 1 | 71 ± 1 |
| C=CCOc1ccccc1 | -5 ± 1 | 71 ± 1 |
| C=C(C)Oc1ccccc1 | -12 ± 1 | 73 ± 2 |
| C1=CC1.O=C1C=CC=CC1 | +60 ± 1 | 76 ± 1 |
| C1=CC1.Oc1ccccc1 | +41 ± 1 | 86 ± 1 |
| C1=C[C@@H]2C(=CC1)O[C@@H]1C[C@H]21 | +18 ± 1 | 105 ± 1 |
| O=C1CC1.c1ccccc1 | +20 ± 1 | 108 ± 1 |
| C1=CC=C(OC2CC2)CC=1 | +75 ± 1 | 111 ± 1 |

Reactions of ClC[C@@H]1C[C@@H]1Oc1ccccc1

| product | reaction energy (kcal/mol) | barrier (kcal/mol) |
|---|---|---|
| C=C1CC1Oc1ccccc1.Cl | +30 ± 1 | 72 ± 1 |
| ClCC/C=C/Oc1ccccc1 | -7 ± 1 | 73 ± 1 |
| C/C(=C/CCl)Oc1ccccc1 | -11 ± 1 | 73 ± 1 |
| C=C(CCCl)Oc1ccccc1 | -11 ± 1 | 73 ± 2 |
| C/C(=C/Oc1ccccc1)CCl | -10 ± 1 | 74 ± 2 |
| ClCC1C=C1.O=C1C=CC=CC1 | +59 ± 1 | 79 ± 1 |

Reactions of COC1CC1

| product | reaction energy (kcal/mol) | barrier (kcal/mol) |
|---|---|---|
| C=CCOC | -6 ± 1 | 69 ± 1 |
| C/C=C/OC | -12 ± 1 | 70 ± 2 |
| C=C(C)OC | -16 ± 1 | 72 ± 2 |
| [CH2-]/[O+]=C/CC | +40 ± 1 | 78 ± 1 |
| C=[O+][CH-]CC | +40 ± 1 | 78 ± 1 |
| C1=CC1.CO | +43 ± 1 | 83 ± 1 |

Reactions of [SiH3][C@@H]1C[C@H]1Cc1ccccc1

| product | reaction energy (kcal/mol) | barrier (kcal/mol) |
|---|---|---|
| C=C(C[SiH3])Cc1ccccc1 | -7 ± 1 | 67 ± 2 |
| C/C(=C/[SiH3])Cc1ccccc1 | -8 ± 1 | 69 ± 2 |
| C1=C[C@@H]2C=C(C1)C[C@@H]1C[C@H]1[SiH2]2 | +40 ± 1 | 76 ± 1 |
| CC([SiH3])/C=C/c1ccccc1 | -7 ± 1 | 79 ± 1 |
| [SiH2]=CCCCc1ccccc1 | +15 ± 1 | 79 ± 2 |

Reactions of COC[C@@H]1C[C@@H]1N(C)C

| product | reaction energy (kcal/mol) | barrier (kcal/mol) |
|---|---|---|
| COC/C=C(/C)N(C)C | -6 ± 1 | 74 ± 2 |
| C=C(CCOC)N(C)C | -9 ± 1 | 75 ± 1 |
| COC/C(C)=C\N(C)C | -7 ± 1 | 76 ± 2 |
| C/N=C/CC(C)COC | -18 ± 1 | 93 ± 2 |